Computed activation energies (electronic energies, gas phase; relative to separate molecules; closed-shell steps only)

Start: ClC1(Cl)CCO1.O=NO
* O=NOCCC(O)(Cl)Cl, Ea = 52 ± 1 kcal/mol
* O.O=NC1CC(Cl)(Cl)O1, Ea = 55 ± 1 kcal/mol
* O=NC(Cl)(Cl)OCCO, Ea = 91 ± 2 kcal/mol

Start: CC1SCCC(=S)S1
* CC1SCC=C(S)S1, Ea = 56 ± 1 kcal/mol  ([1,3] hydrogen shift)
* CC(=S)SCCC=S, Ea = 60 ± 1 kcal/mol
* C=CC(=S)SC(C)S, Ea = 64 ± 1 kcal/mol
* CC(S)SCC=C=S, Ea = 72 ± 1 kcal/mol
* C[C@H]1SC(=S)[C@H](C)S1, Ea = 90 ± 2 kcal/mol

Start: CC1=CSC1C.N/C=N/C[SiH3]
* C[C@H]1SC[C@]1(C)[C@H](N)/N=C/[SiH3], Ea = 35 ± 1 kcal/mol  (addition)
* CC1[CH-][S+](N(C=N)C[SiH3])C1C, Ea = 47 ± 1 kcal/mol  (addition)
* C[C@H]1[C@@H](C)S[C@@H]1N/C=N/C[SiH3], Ea = 55 ± 1 kcal/mol  (addition)

Start: CCN1OCCP1F
* C/C=N/P(F)CCO, Ea = 54 ± 2 kcal/mol
* CCN1OCC=P1.F, Ea = 61 ± 1 kcal/mol  (loss of hydrogen fluoride)
* CC/N=P(\F)=C/CO, Ea = 78 ± 1 kcal/mol
* CN1COCCP1F, Ea = 88 ± 1 kcal/mol

Start: C/C=C/C(N)N.C=C=C=CS
* C=C=C(C=S)C(CC)C(N)N, Ea = 25 ± 1 kcal/mol  (addition)
* C#C/C(=C\S)C(C)CC(N)N, Ea = 31 ± 1 kcal/mol  (addition)
* C=CC(C(C)=C=CS)C(N)N, Ea = 36 ± 1 kcal/mol  (addition)
* C=C1/C(=C\S)[C@H](C(N)N)[C@H]1C, Ea = 37 ± 2 kcal/mol  ([2+2] cycloaddition)

Start: N=NCCCN
* C=CN.C=NN, Ea = 53 ± 1 kcal/mol
* NCC/C=N/N, Ea = 65 ± 1 kcal/mol  ([1,3] hydrogen shift)
* NN1CCCN1, Ea = 67 ± 1 kcal/mol
* C=CCN=N.N, Ea = 72 ± 1 kcal/mol  (loss of ammonia)
* C=N.CCN=N, Ea = 106 ± 1 kcal/mol